Isomers by computed energy, kcal/mol (gas phase, electronic energies; best shapes found; from a machine-learned potential, ±0.6 kcal/mol)

CCC(C=N)C1CC1  0.0
N=CCCCC1CC1  1.0
N[C@@H]1CC[C@H]1C1CC1  7.4

O=C1C=CNC1  0.0
OC1=CC=NC1  8.9
OC12C=CN1C2  64.3
C=[N+]1[CH-]C=C1O  96.4

CC[C@@](C)(Br)[C@H]1CCCOC1  0.0
COC[C@@H]1CC[C@H](C)[C@@]1(C)Br  4.7
C=C[C@@H](COC)[C@](C)(Br)CC  23.6

CSC1=CCCC1CNS  0.0
CS[C@@H]1C=CC[C@@H]1CNS  4.0
C=CC/C(=C/CNS)SC  22.3